Calculated relative energies of isomers, kcal/mol (gas phase, electronic energies; best shapes found; ±0.6 kcal/mol)

C/C=C1\N=C(S)SC(C)(N)P1 < CC1=NC(C)/C(=N/C(S)S)P1 < CC(=S)NC(C)C(=P)/N=C\S < C[C@H]1N[C@@](C)(S)P/C1=N\C=S < C=C1NC(C)/C(=N/C(S)S)P1 < C[C@H]1N[C@]2(C)PC1=N[C@@H](S)S2 < C[C@H]1[NH2+][C@]2(C)P=C1[N-][C@@H](S)S2
0, 8, 9, 10, 16, 29, 58

C/N=C/CC(=O)C(=O)O < C=NCCC(=O)C(=O)O < C/N=C\CC(=O)C(=O)O < O=C1ON2CCC1(O)C2 < CN1CCC(=O)C(=O)O1
0, 3, 4, 24, 33

C=NC1C(=O)NN=C1C < C=NC1C(C)=NN=C1O ≈ CC1=NNC2OCN=C12 < C=NC1=C([O-])[NH2+]N=C1C ≈ C=NC1C(=C)NNC1=O < C=NC1=C([O-])[NH+]=NC1C < C=[NH+]C1C(C)=NN=C1[O-]
0, 16, 16, 18, 18, 32, 43

C[C@]1(F)CC[SiH2]C[C@H]1CBr ≈ C[C@H]1CC[SiH2]C[C@]1(F)CBr < C=CCC[SiH2]CC(F)CBr
0, 0, 25